Substituent effects on [R]CC(N)(O)S (loss of water), calculated (electronic energies, gas phase; closed-shell steps only; lowest routes found)

R = 2-oxopropyl: CC(=O)CCC(N)(O)S → CC(=O)CCC(=N)S.O

barrier, kcal/mol
CC(=O)CCC(N)(O)S → CC(=O)CCC(=N)S.O: 55.9 ± 0.6
NC(O)(S)Cc1ccco1 → N=C(S)Cc1ccco1.O: 54.2 ± 0.7
CCCC(N)(O)S → CCCC(=N)S.O: 54.0 ± 0.5
C=CCCC(N)(O)S → C=CCCC(=N)S.O: 55.9 ± 0.6
COC(=O)CC(N)(O)S → COC(=O)CC(=N)S.O: 56.7 ± 0.6
CC(N)(O)S → CC(=N)S.O: 53.6 ± 0.3
CC(=O)NCC(N)(O)S → CC(=O)NCC(=N)S.O: 52.9 ± 0.6